Isomers by computed energy, kcal/mol (gas phase, electronic energies; best shapes found; ±0.5 kcal/mol)

| isomer | energy |
|---|---|
| CC(F)CNC#N | 0.0 |
| CC1(F)CNC1=N | 8.8 |
| CC1(F)CN=C1N | 8.9 |

---

| isomer | energy |
|---|---|
| C1CP2COC1N2 | 0.0 |
| CCP1COC=N1 | 4.4 |
| C1NP2COC1C2 | 5.1 |
| NP1CC=COC1 | 9.3 |
| CCC1N=PCO1 | 17.3 |
| NC1CC=PCO1 | 21.4 |
| N=CC/C=P\CO | 35.2 |

---

| isomer | energy |
|---|---|
| C[S+]1SC(=C=C[SiH3])C[BH-]1S | 0.0 |
| C[S+]1S/C(=C\C=[SiH2])C[BH-]1S | 3.4 |
| C[SH+][BH-](S)CC(=S)C#C[SiH3] | 13.3 |
| C=[S+][BH-](S)CC(S)=C=C[SiH3] | 29.3 |

---

| isomer | energy |
|---|---|
| CC1(OC(Cl)=C=C=O)C=PC1 | 0.0 |
| C=C(CC=P)OC(Cl)=C=C=O | 9.9 |
| O=C=C=C(Cl)O[C@]12CP[C@H]1C2 | 11.1 |